Calculated relative energies of isomers, kcal/mol (electronic energies, gas phase; best shapes found; machine-learned potential, ±0.5 kcal/mol)

| isomer | energy |
|---|---|
| BO/[N+]([O-])=C\CCl | 0.0 |
| [BH3-]O[N+](=O)/C=C/Cl | 39.9 |
| [BH3-]O[N+]1=CC(Cl)O1 | 57.5 |